Calculated relative energies of isomers, kcal/mol (gas phase, electronic energies; best shapes found)

C#CC#CC(C)(S)NN  0.0
C#CC#CC(C)([S-])[NH2+]N  16.4 ± 0.6
CC1(S)[C-]=C=C=C[NH+]1N  65.5 ± 0.7

---

CC(=O)[C@](C)(P)[C@@H](Cl)Br  0.0
COC(C)(Br)/C(P)=C/Cl  19.0 ± 0.6
CO[C@]1(C)P[C@@H]1[C@H](Cl)Br  20.3 ± 0.7
CO/C(C)=C(/P)C(Cl)Br  20.4 ± 0.6
COC(C)(Br)/C(P)=C\Cl  22.2 ± 0.6
COC(C)(Cl)/C(P)=C\Br  23.3 ± 0.6

---

CC1COCPC1  0.0
CC(C)CP1CO1  3.3 ± 0.5
C=C(C)CPCO  10.7 ± 0.5
C=PCC(C)CO  12.2 ± 0.5
C=PCOCCC  22.7 ± 0.5

---

CCC(=C=O)/C=N/S  0.0
CCC(=C=O)/C=[NH+]/[S-]  6.6 ± 2.1
CCC(=C=O)CN=S  23.2 ± 2.1

---

C=C1C=C(C)C(C)N(C#N)C1  0.0
C=C(C#N)/C=C(C)\C(C)=N\C  10.4 ± 0.8
C=C=C/C(C)=C(/C)N(C)C#N  34.5 ± 0.8
C=C=CC(=C)C(C)N(C)C#N  36.7 ± 0.8
C=C(N(C)C#N)C1(C)C=C1C  49.6 ± 0.8

---

O=CN[C@@H](Br)[C@H]([SiH3])C[SiH3]  0.0
O/C=C(\C[SiH3])C(Br)N[SiH3]  4.9 ± 0.6
N[C@@H](Br)[C@@]([SiH3])(C=O)C[SiH3]  13.2 ± 0.6
O[C@H]1N[C@@H](Br)[C@]1([SiH3])C[SiH3]  22.4 ± 0.6

---

C=C(C=O)C(S)=C=S  0.0
S=CC(=S)C1=COC1  17.8 ± 0.6
S=C=C(S)C1=COC1  28.2 ± 0.6
S=C1C(S)=C2COC12  50.2 ± 0.6
[S-]C(=C=[SH+])C1=COC1  57.9 ± 0.6
[S-]/C=C(\S)C1=C[O+]=C1  61.9 ± 2.5

---

O=C(F)O/N=C/O  0.0
O=C(F)/C(O)=N\O  7.3 ± 0.5
O=NC(O)C(=O)F  22.8 ± 0.5
O=C(F)/[N+]([O-])=C\O  24.3 ± 0.5
O=N[C@H]1O[C@]1(O)F  49.7 ± 0.5
O=NO/C(F)=C/O  51.4 ± 0.5

---

CC(=O)NCCN  0.0
CC1(O)NCCN1  11.6 ± 0.5
C/C(O)=N\CCN  13.7 ± 0.5

---

C#CCCC(=O)O  0.0
O=C(O)CC1=CC1  20.0 ± 0.3
CC(=O)OC1=CC1  33.0 ± 0.3
C=C(O)OC1=CC1  58.7 ± 0.3